Computed reactions and their energies (electronic energies, gas phase; reactants and products apart; ±0.7 kcal/mol)

reaction, reaction energy (kcal/mol)
C/C=C(/C)N1C=CO1.C/C=C(\Cl)CO>>C=C[C@@](C)([C@@H](C)[C@H](Cl)CO)N1C=CO1,-18.4
CO[C@@]1(C(=O)Cl)S[C@@H]1O>>CO/C(SC=O)=C(/O)Cl,8.6
CO[C@@]1(C(=O)Cl)S[C@@H]1O>>COC(S)(C=O)C(=O)Cl,0.4
CO[C@@]1(C(=O)Cl)S[C@@H]1O>>COC(O)C(=S)C(=O)Cl,-0.2
CO[C@@]1(C(=O)Cl)S[C@@H]1O>>C=O.O/C(Cl)=C1/SC1O,37.6
C=C(OC)C(N)CC(=O)F>>C=C(C=N)OC.C=C(O)F,44.3
C=C(OC)C(N)CC(=O)F>>C=C(OC)C(N)C=C=O.F,33.3
C=C(OC)C(N)CC(=O)F>>CO[C@@]1(C)OC(F)=C[C@H]1N,12.6
C=C(OC)C(N)CC(=O)F>>C=C(C=N)OC.CC(=O)F,19.2
C=C(OC)C(N)CC(=O)F>>CO[C@@]1(F)CC(=O)[C@H](N)C1,-6.5